Calculated reactions and barriers (electronic energies, gas phase; closed-shell steps only; machine-learned potential, ±0.7 kcal/mol)

c1cc[cH:1]c(CCc2c[cH:2]cc[cH:3]2)c1>>C1=C[CH2:3]C2=C[CH:2]1[c:1]1ccccc1CC2
broken C1–H4; formed C1–C2, C3–H4
activation energy 93 kcal/mol   reaction energy +49 kcal/mol